Isomers by computed energy, kcal/mol (gas phase, electronic energies; best shapes found; from a machine-learned potential)

isomer,energy
COC(=O)COS(=O)(=O)OC,0.0
CO/C(O)=C/OS(=O)(=O)OC,26.9 ± 0.8
COC(=O)COS1(=O)(O)CO1,65.0 ± 1.0

---

isomer,energy
F/C=N/CCl,0.0
FC/N=C/Cl,2.8 ± 0.3
C=NC(F)Cl,6.6 ± 0.3
FN1CC1Cl,61.6 ± 0.4

---

isomer,energy
COS(=O)(=O)OCC(N)=O,0.0
COS(=O)(=O)OCC(=N)O,11.7 ± 0.7
COS(=O)(=O)O/C=C(\N)O,24.3 ± 0.7
COS1(=O)(O)NC(=O)CO1,46.0 ± 0.7

---

isomer,energy
CSC(C)C(=O)CCCN,0.0
CCC/C(ON)=C(\C)SC,47.0 ± 0.7
CSC(C)C1(ON)CCC1,50.6 ± 0.7

---

isomer,energy
N[C@@]1(Cl)OCC[C@@]1(F)C=S,0.0
N[C@]1(C=S)OCC[C@]1(F)Cl,2.1 ± 0.7
N=C(C=S)C(F)(Cl)CCO,10.5 ± 0.7
NC(=C=S)C(F)(Cl)CCO,18.6 ± 0.7
N/C(=C/S)OC/C=C(/F)Cl,24.1 ± 0.7

---

isomer,energy
CCP1C2=CCCN2CC1C,0.0
C=C(C)P(CC)C1=CCCN1,11.8 ± 0.8
C=C1CC2(CCCN2)P1CC,17.9 ± 0.8

---

isomer,energy
C=CC(=O)C(C)(C)F,0.0
C=C=C(O)C(C)(C)F,25.1 ± 0.6
CC(C)(F)C#CCO,29.6 ± 0.6

---

isomer,energy
N=C(CO)C[SiH3],0.0
OC1(C[SiH3])CN1,17.0 ± 0.4
C=C(C)NO[SiH3],18.1 ± 0.4
C/C(C[SiH3])=N/O,23.1 ± 0.4
C=C(C[SiH3])NO,39.6 ± 0.4
C/C(C[SiH2-])=[NH+]/O,64.1 ± 0.4
[CH-]=C(C[SiH3])[NH2+]O,106.5 ± 0.4

---

isomer,energy
Cl[C@@H]1[C@H]2N=CO[C@@H]12,0.0
[C-]#[N+][C@@H]1OC[C@H]1Cl,19.0 ± 0.5
O=C[C@H](Cl)[C@H]1C=N1,20.8 ± 0.5
Cl[C@@H]1[C@H]2C=N[C@@H]1O2,21.5 ± 0.5

---

isomer,energy
CSC1=C(N)CCCS1,0.0
CS/C(N)=C1/CCCS1,3.9 ± 0.6
C=CCC(=S)C(N)SC,26.0 ± 0.6
C[SH+]/C([NH-])=C1/CCCS1,60.8 ± 0.6